Loss of hydrogen: 12 computed examples (electronic energies, gas phase; products apart; closed-shell steps only; machine-learned potential)

(reaction energy, barrier; kJ/mol)
[SiH3]C1CCCCC1 | C1CC[C@H]2[SiH2][C@H]2C1.[H][H] | 199 ± 2 | 409 ± 2
C/C([SiH3])=N/CN | CC1=NCN[SiH2]1.[H][H] | -15 ± 2 | 189 ± 2
C/N=C(\N)C(O)O | C=NC(=N)C(O)O.[H][H] | 175 ± 2 | 287 ± 2
CC1C(N)=C1N | CC1C(=N)C1=N.[H][H] | 132 ± 2 | 324 ± 2
CC1=C(O)SNCC1 | C=C1CCNSC1=O.[H][H] | 110 ± 2 | 259 ± 2
CCC(S)NCCl | CCC(=S)NCCl.[H][H] | 82 ± 2 | 312 ± 2
C/N=C(\N)C(O)O | C=NC(N)=C(O)O.[H][H] | 157 ± 2 | 377 ± 2
C=NC/C(Cl)=C(\S)CC | C=N/C=C(/Cl)C(=S)CC.[H][H] | 140 ± 3 | 252 ± 3
OC1CCCCC1 | O=C1CCCCC1.[H][H] | 90 ± 1 | 392 ± 1
[SiH3]C1CCCCC1 | C1C[C@H]2CC[C@@H]1[SiH2]2.[H][H] | 106 ± 2 | 362 ± 2
CNC1=NCON1 | CNc1ncon1.[H][H] | 14 ± 2 | 220 ± 2
C=NCC(CC)(CC)CC | [C-]#[N+]CC(CC)(CC)CC.[H][H] | 117 ± 3 | 362 ± 3